Addition: 10 computed examples (gas phase, no zero-point energy; relative to separate molecules)

reaction energy, barrier in kcal/mol
C/C=N\N=C\C.N#CC1=CCS1 | C=CN(/N=C/C)C(=N)C1=CCS1 | -2 ± 1 | 44 ± 1
C/C=C(/N)N=S.C1=C2SCCC12 | C[C@@H](/C(N)=N/[S-])[C@@H]1C2=[S+]CC[C@H]21 | -39 ± 2 | -3 ± 2
C/C=C/S.C1=NCCCO1 | CC(C=S)N1CCCOC1 | -4 ± 1 | 37 ± 1
CN1C=CSC1.OC/C(O)=N/O | CN1CSCC1N(O)/C(O)=C\O | 1 ± 1 | 39 ± 1
C=CCNCS.SCC1=CNC1 | C=CCNCSC1(CS)CNC1 | -23 ± 1 | 48 ± 2
CC1(C)N=C1O.O=C1CNS1 | CC1(C)C(=O)[N+]1=[SH]1=C([O-])CN1 | 24 ± 1 | 30 ± 1
C/C(O)=C\Br.CN1C=CSC1 | CC(=O)[C@@H](Br)[C@H]1CSCN1C | -34 ± 1 | 16 ± 1
C=C([SiH3])NO.C=C=CNCCl | C#C[C@@H](C[C@H]([SiH3])NO)NCCl | -13 ± 1 | 39 ± 1
CC1=C(Br)[SiH2]1.COB1C=C1C | C=C1[SiH2][C@@]1(Br)[C@@H]1B(OC)[C@H]1C | -7 ± 1 | 40 ± 1
C=CC(S)NC.CC#CN | CN[C@@H](S)[C@H](C)C(C)=C=N | -37 ± 1 | 26 ± 1